Computed reactions, easiest found (electronic energies, gas phase; products apart; machine-learned potential)

# C[C@@H](Cl)C(=S)[C@]12C[C@H]1C2
* CC(Cl)/C(S)=C1/C=CC1, reaction energy -47 ± 3 kJ/mol, activation energy 206 ± 9 kJ/mol
* C=CC(=C)C(=S)C(C)Cl, reaction energy -74 ± 3 kJ/mol, activation energy 211 ± 3 kJ/mol

# CCC(C)/C(N)=N\S
* CCC(C)C(=N)NS, reaction energy 9 ± 2 kJ/mol, activation energy 183 ± 2 kJ/mol
* CCC(C)/C(N)=[NH+]\[S-], reaction energy 25 ± 2 kJ/mol, activation energy 192 ± 2 kJ/mol
* C/C=C(\N)N=S.CC, reaction energy 174 ± 9 kJ/mol, activation energy 309 ± 2 kJ/mol
* C.CC/C=C(\N)N=S, reaction energy 166 ± 9 kJ/mol, activation energy 313 ± 2 kJ/mol

# CN1SCOC1F
* C/[N+]([S-])=C\F.C=O, reaction energy 161 ± 2 kJ/mol, activation energy 133 ± 2 kJ/mol
* O=CF.[CH2-]/[S+]=N/C, reaction energy 147 ± 2 kJ/mol, activation energy 180 ± 2 kJ/mol
* CN1[CH-]OC[S+]1F, reaction energy 159 ± 2 kJ/mol, activation energy 231 ± 2 kJ/mol
* C=NC(F)OCS, reaction energy 15 ± 2 kJ/mol, activation energy 273 ± 9 kJ/mol
* CNC(F)OC=S, reaction energy -25 ± 2 kJ/mol, activation energy 298 ± 2 kJ/mol
* CN(C=O)SCF, reaction energy -36 ± 2 kJ/mol, activation energy 318 ± 2 kJ/mol
* C1=NSCO1.CF, reaction energy 58 ± 2 kJ/mol, activation energy 352 ± 2 kJ/mol
* COCS/N=C/F, reaction energy 57 ± 2 kJ/mol, activation energy 384 ± 2 kJ/mol

# CC1=C(S)N(C)C=NC1
* C#N.C=C(C)/C(S)=N/C, reaction energy 82 ± 3 kJ/mol, activation energy 195 ± 3 kJ/mol
* CC1=C(S)[NH+](C)C=N[CH-]1, reaction energy 157 ± 3 kJ/mol, activation energy 212 ± 3 kJ/mol
* CN1CN2CC2(C)C1=S, reaction energy 3 ± 3 kJ/mol, activation energy 311 ± 3 kJ/mol
* C=N/C=N/C.CC#CS, reaction energy 241 ± 3 kJ/mol, activation energy 328 ± 3 kJ/mol
* C=C1CN[C@@H]2N(C)[C@]12S, reaction energy 114 ± 3 kJ/mol, activation energy 357 ± 3 kJ/mol